Loss of methane, calculated (gas phase, electronic energies; products apart; closed-shell steps only; from a machine-learned potential)

(barrier, reaction energy; kcal/mol)
CN(/C=C/F)C(C)(O)O>>C.CN(/C=C/F)C(=O)O  75 ± 1  -12 ± 1
CO[C@@H](F)[C@@](C)(N)[C@@H](C)O>>C.CO[C@@H](F)[C@@](C)(N)C=O  93 ± 1  13 ± 1
C=CCOC(=O)CCOC>>C.C=CCOC(=O)CC=O  90 ± 2  1 ± 1
C/C(Br)=C(/CN)C(C)(C)N>>C.C=C(Br)/C(CN)=C(/C)N  74 ± 1  12 ± 1
C=C(/C=C/c1ccc(C(F)(F)F)cc1)NC(C)=O>>C.C=C(/C=C/c1ccc(C(F)(F)F)cc1)N=C=O  83 ± 1  14 ± 1
C/C(N)=C1\CCCC(N)C1>>C.N=C=C1CCCC(N)C1  105 ± 1  26 ± 1
CC1CCPC1>>C.C1CP2CC12  95 ± 1  32 ± 1
CNC(C)(N)CN(C)C>>C.C/N=C(/N)CN(C)C  80 ± 2  5 ± 1
CNP(C)C(=O)CO>>C.C/N=P\C(=O)CO  99 ± 1  33 ± 1
C=C1OB(C)CC1(C)C>>C.C=C1CB(C)OC1=C  79 ± 2  20 ± 1
CC/C(=N\O)C(C)(Cl)OCS>>C.C=C(N=O)C(C)(Cl)OCS  80 ± 1  40 ± 1
C=CC(=C)[Si](C)(C)C>>C.C=CC(=C)[Si](=C)C  95 ± 1  52 ± 1
C/C=C(/CP)C(C)C>>C.C=C/C(=C\C)CP  86 ± 1  17 ± 1
CC(=O)/C(=C/Br)C(=O)ON>>C.O=C1NOC(=O)/C1=C\Br  78 ± 1  -1 ± 1
C=C(/C=C/[Si](C)(C)C)NC(C)=O>>C.C=C(/C=C/[Si](C)(C)C)N=C=O  84 ± 1  14 ± 1
C[C@@H](O)C[C@](C)(O)CCO>>C.CC(O)(CC=O)CCO  96 ± 1  13 ± 1
C=C(/C=C/NC(C)=O)C(F)F>>C.C=C(/C=C/N=C=O)C(F)F  86 ± 1  17 ± 1
CC[C@@H](P)C[C@H](C)N>>C.CCC(P)CC=N  87 ± 2  16 ± 1
CC(O)SC(O)=C=O>>C.O=C=C(O)SC=O  87 ± 1  11 ± 1